Computed reactions, easiest found (electronic energies, gas phase; relative to separate molecules; from a machine-learned potential, ±0.03 eV)

Reactant: C#CC(=N)Br.C=NC(=O)O
Product: C#CC1(Br)NCN=C(O)O1
Reaction energy: -0.62 eV
Barrier: 0.48 eV

Reactant: C#CC(=N)Br.C=NC(=O)O
Product: O=C(O)N1C=C=C(Br)NC1
Reaction energy: -0.68 eV
Barrier: 1.08 eV

Reactant: C#CC(=N)Br.C=NC(=O)O
Product: N=C(Br)C1=COC(O)=NC1
Reaction energy: -2.08 eV
Barrier: 1.09 eV

Reactant: C#CC(=N)Br.C=NC(=O)O
Product: C=NC1(O)NC(Br)=C=CO1
Reaction energy: +0.77 eV
Barrier: 2.33 eV